Calculated reaction path (electronic energies, gas phase; ±1.3 kcal/mol)

C1CN2OCC2N1 → C1=NCCN1.C=O (retro-[2+2] cycloaddition)

15
reactant, positions in Å
C -1.29 0.41 -0.06
C -0.87 -0.92 -0.69
N 0.56 -1.04 -0.43
O 0.69 -1.35 1.02
C 1.33 -0.08 1.26
C 1.01 0.38 -0.15
N -0.12 1.27 -0.26
H -2.18 0.85 -0.51
H -1.47 0.28 1.01
H -1.38 -1.80 -0.29
H -1.00 -0.90 -1.78
H 2.39 -0.20 1.47
H 0.84 0.49 2.05
H 1.84 0.71 -0.77
H -0.15 1.67 -1.19

15
transition state, 37.4 kcal/mol above the reactant
C -1.38 0.35 -0.20
C -0.85 -0.89 -0.92
N 0.55 -1.00 -0.59
O 0.45 -0.91 1.86
C 1.39 -0.04 1.34
C 0.94 0.32 -0.06
N -0.21 1.22 -0.09
H -2.19 0.86 -0.73
H -1.74 0.08 0.79
H -1.36 -1.82 -0.68
H -0.91 -0.76 -2.02
H 2.38 -0.51 1.30
H 1.45 0.81 2.03
H 1.76 0.74 -0.65
H -0.15 1.80 -0.92

15
product, -34.0 kcal/mol relative to the reactant
C -1.61 0.92 -0.27
C -0.83 -0.40 -0.29
N 0.57 -0.03 -0.58
O 1.08 -2.36 1.74
C 1.88 -2.00 0.91
C 0.63 1.23 -0.38
N -0.53 1.86 0.03
H -2.05 1.13 -1.24
H -2.38 0.95 0.49
H -0.86 -0.89 0.69
H -1.20 -1.11 -1.03
H 1.97 -2.49 -0.07
H 2.57 -1.16 1.11
H 1.55 1.79 -0.46
H -0.65 2.83 -0.22

Changing bonds at start, saddle and product (Å; atoms numbered as listed): N3–O4 1.49, 2.45, 3.33; C5–C6 1.52, 1.52, 3.69


CCS[C@@H]1CN[C@@H]2ON21 → CCS(=O)C1CNC=N1

19
reactant, positions in Å
C -1.25 0.64 -2.56
C -0.15 1.40 -1.85
S -0.40 1.61 -0.06
C -0.17 -0.08 0.47
C -0.35 -0.22 1.99
N 0.49 -1.38 2.27
C 1.57 -1.29 1.36
O 2.14 -0.02 1.15
N 1.17 -0.63 0.16
H -1.35 -0.37 -2.17
H -2.21 1.14 -2.45
H -1.02 0.56 -3.62
H -0.08 2.42 -2.22
H 0.82 0.93 -1.99
H -0.85 -0.75 -0.05
H -0.01 0.69 2.48
H -1.39 -0.41 2.26
H 0.79 -1.46 3.23
H 2.24 -2.13 1.31

19
transition state, 40.0 kcal/mol above the reactant
C -0.82 0.81 -2.57
C 0.26 1.32 -1.63
S -0.27 1.40 0.10
C -0.64 -0.35 0.46
C -0.72 -0.49 1.99
N 0.56 -1.13 2.32
C 1.40 -1.06 1.14
O 2.07 0.12 0.91
N 0.46 -1.17 0.02
H -1.06 -0.23 -2.36
H -1.73 1.41 -2.48
H -0.46 0.87 -3.60
H 0.53 2.35 -1.86
H 1.16 0.71 -1.67
H -1.54 -0.64 -0.07
H -0.85 0.48 2.47
H -1.55 -1.14 2.27
H 1.02 -0.74 3.13
H 2.15 -1.86 1.13

19
product, -32.5 kcal/mol relative to the reactant
C -0.61 0.63 -2.57
C 0.48 1.15 -1.65
S -0.12 1.47 0.02
C -0.60 -0.26 0.46
C -0.70 -0.34 2.00
N 0.39 -1.25 2.33
C 1.01 -1.58 1.15
O 1.07 1.77 0.86
N 0.46 -1.18 0.06
H -0.91 -0.38 -2.30
H -1.49 1.27 -2.55
H -0.24 0.60 -3.60
H 0.86 2.11 -1.97
H 1.30 0.45 -1.54
H -1.54 -0.47 -0.05
H -0.56 0.63 2.47
H -1.66 -0.76 2.31
H 0.98 -1.03 3.12
H 1.89 -2.20 1.16

Bond lengths, start to saddle to product (Å; atoms in order): C7–O8 1.41, 1.38, 3.36; O8–N9 1.51, 2.24, 3.11; S3–O8 3.25, 2.78, 1.49